Isomers by computed energy, kJ/mol (gas phase, no zero-point energy; best shapes found; machine-learned potential, ±1.3 kJ/mol)

CC(C)(CO)CC=O  0
CC1(C)COCCO1  20
C=COCC(C)(C)O  45
C=COC(C)(C)CO  62